Dissociation: 6 computed examples (electronic energies, gas phase; products in contact; closed-shell steps only; machine-learned potential)

(barrier, reaction energy; kcal/mol)
CN/C(C)=C(/C)OCN>>C=[NH2+].CN/C(C)=C(/C)[O-]  45 ± 2  +38 ± 2
C=NC(C)(O)NN(CN)NN>>C=NC(C)(O)N[N-]CN.N=[NH2+]  45 ± 2  +40 ± 2
CNOC(C)NCO>>C/C=[NH+]\CO.CN[O-]  64 ± 2  +58 ± 2
CCN(C)C(C)SC>>C/C=[N+](\C)CC.C[S-]  44 ± 1  +40 ± 1
NCCC#CONPN>>N=[PH]=[NH2+].NCCC#C[O-]  27 ± 2  +9 ± 2
C=C=C=NC(Br)=C=NOCC>>C=C=C=[N+]=C(Br)C#N.CC[O-]  19 ± 2  +12 ± 2